C=CCCl with 6 partners: lowest calculated barriers found (gas phase, no zero-point energy; relative to separate molecules; closed-shell steps only)

barrier and reaction energy in kJ/mol
ozone → ClCC1COOO1   14 ± 6   -239 ± 6
methyl azide → CN1CC(CCl)N=N1   74 ± 2   -123 ± 2
isoprene → CC1=CCCC(CCl)C1   95 ± 3   -191 ± 3
vinyl alcohol → CC(CCl)CC=O   115 ± 2   -149 ± 2
1-methoxybutadiene → C=CCC(C/C=C/Cl)OC   159 ± 3   -74 ± 3
methyl hydroperoxide → COOC(C)CCl   176 ± 2   -98 ± 2